Calculated relative energies of isomers, kcal/mol (electronic energies, gas phase; best shapes found; ±0.5 kcal/mol)

isomer,energy
CC1(O)CCC=N1,0.0
CC(=O)CCC=N,4.5
CC12CCCN1O2,41.2
CC1=CCCN1O,41.3
C[C@@]1(O)[C@@H]2CCN21,42.0
C=C1CCCN1O,43.8